Calculated reaction energies (gas phase, electronic energies; products apart; closed-shell steps only; ±0.5 kcal/mol)

From CCO/C(CO)=C(/C)[SiH2]C
* C=C.C[SiH2]C(C)C(=O)CO, reaction energy +2.4 kcal/mol
* CCO[C@]1([C@@H](C)[SiH2]C)CO1, reaction energy +9.6 kcal/mol
* C=C.C[SiH2]/C(C)=C(\O)CO, reaction energy +15.1 kcal/mol
* C=C(OCC)C(C)(O)[SiH2]C, reaction energy -1.6 kcal/mol
* CCO.C[SiH2]C(C)=C=CO, reaction energy +27.4 kcal/mol
* C=O.CCO/C=C(/C)[SiH2]C, reaction energy +19.1 kcal/mol
* C=C(OCC)/C(C)=[SiH]\C.O, reaction energy +26.1 kcal/mol


From C[C@H]1C[C@@H]1CF
* C=C(C)CCF, reaction energy -6.3 kcal/mol
* CCC/C=C/F, reaction energy -4.6 kcal/mol
* C=CC(C)CF, reaction energy -4.8 kcal/mol


From C=C[C@H](F)[C@H](C)O
* C/C=C/F.CC=O, reaction energy +15.8 kcal/mol
* C=CC(C)C=O.F, reaction energy +5.9 kcal/mol
* C=C/C=C(\C)O.F, reaction energy +6.0 kcal/mol
* C/C=C/F.C=CO, reaction energy +25.0 kcal/mol
* C=C=CC(C)O.F, reaction energy +25.8 kcal/mol
* C[C@H]1O[C@@H](C)[C@H]1F, reaction energy +6.7 kcal/mol
* C[C@@H]1OCC[C@@H]1F, reaction energy -8.4 kcal/mol
* C=C/C(F)=C\C.O, reaction energy +10.8 kcal/mol